Calculated start, saddle point and product (electronic energies, gas phase; from a machine-learned potential, ±0.02 eV)

C=NC1=NC(CC)C1 → C=NC(=C)/N=C/CC (ring opening)

Start (Å)
C 1.63 -2.94 -1.23
N 0.71 -2.82 -0.36
C 0.12 -1.56 -0.25
N -0.31 -0.80 -1.19
C -0.80 0.18 -0.16
C -0.15 1.54 -0.26
C -0.60 2.47 0.86
C -0.29 -0.77 0.95
H 2.08 -3.91 -1.38
H 1.97 -2.10 -1.83
H -1.89 0.27 -0.20
H -0.38 1.97 -1.23
H 0.94 1.40 -0.22
H -0.11 3.44 0.78
H -0.36 2.05 1.84
H -1.67 2.63 0.82
H 0.53 -0.38 1.56
H -1.04 -1.23 1.59

Saddle point (Å), 1.47 eV above the start
C 1.22 -3.26 -1.28
N 0.39 -2.91 -0.38
C 0.27 -1.55 -0.09
N 0.25 -0.57 -0.99
C -0.47 0.36 -0.28
C -0.12 1.81 -0.35
C -0.84 2.63 0.72
C 0.09 -1.04 1.22
H 1.30 -4.31 -1.53
H 1.85 -2.54 -1.81
H -1.49 0.11 -0.04
H -0.40 2.16 -1.35
H 0.96 1.93 -0.27
H -0.60 3.68 0.63
H -0.56 2.30 1.71
H -1.92 2.52 0.62
H 0.78 -0.27 1.53
H -0.33 -1.64 2.02

Product (Å), -0.10 eV from the start
C 1.08 -2.88 -1.17
N 0.45 -2.91 -0.06
C 0.13 -1.68 0.56
N 0.53 -0.49 -0.08
C -0.35 0.41 -0.23
C -0.03 1.75 -0.81
C -0.27 2.86 0.21
C -0.46 -1.71 1.76
H 1.31 -3.83 -1.64
H 1.40 -1.96 -1.65
H -1.39 0.25 0.09
H -0.66 1.92 -1.69
H 1.01 1.74 -1.14
H -0.07 3.84 -0.22
H 0.37 2.73 1.08
H -1.31 2.85 0.56
H -0.67 -0.79 2.29
H -0.69 -2.65 2.22

Changing bonds at start, saddle and product (Å; atoms numbered as listed): C5–C8 1.55, 2.13, 2.91